Loss of methanol, calculated (gas phase, electronic energies; relative to the pair in contact; products in contact; closed-shell steps only; machine-learned potential)

barrier, reaction energy in kcal/mol
COCOCS(C)(=O)=O.C[O-] | C=S(C)(=O)[O-].CO.COC=O | 39.2 ± 0.8 | -15.4 ± 0.8
C=C(C)COCOC.C[O-] | C=C([CH2-])C.CO.COC=O | 29.4 ± 0.4 | -23.6 ± 0.5
C=C(C)COCOC.C[O-] | C=C(C)COC=O.CO.[CH3-] | 44.0 ± 2.0 | -2.3 ± 0.4
CC#CCOCOC.C[O-] | CC#CCOC=O.CO.[CH3-] | 39.3 ± 0.5 | 11.2 ± 0.4
COCOCCCl.C[O-] | CO.O=COCCCl.[CH3-] | 55.3 ± 2.1 | 16.3 ± 0.6